Calculated start, saddle point and product (gas phase, electronic energies; ±0.7 kcal/mol)

CC(Br)(CCCO)OC=S → C/C(Br)=C\CCO.O=CS

Reactant (Å):
C 0.601 -1.635 -1.616
C 1.169 -0.607 -0.666
Br 2.976 -1.213 -0.165
C 0.345 -0.438 0.603
C -1.011 0.217 0.361
C -1.732 0.442 1.679
O -2.991 1.070 1.510
O 1.273 0.573 -1.462
C 1.729 1.753 -1.027
S 2.268 2.212 0.423
H 1.239 -1.729 -2.491
H 0.530 -2.599 -1.119
H -0.391 -1.317 -1.937
H 0.214 -1.439 1.016
H 0.910 0.141 1.328
H -1.632 -0.407 -0.286
H -0.890 1.181 -0.134
H -1.839 -0.505 2.218
H -1.149 1.113 2.308
H -3.568 0.466 1.040
H 1.697 2.436 -1.871

Transition state (Å), 41.2 kcal/mol above it:
C 0.241 -1.159 -2.009
C 0.959 -0.868 -0.747
Br 2.667 -1.628 -0.592
C 0.360 -0.439 0.467
C -1.135 -0.171 0.464
C -1.592 0.275 1.843
O -2.974 0.582 1.877
O 1.536 1.012 -1.634
C 2.154 1.770 -0.860
S 1.520 2.370 0.596
H 0.910 -1.100 -2.860
H -0.163 -2.173 -1.935
H -0.579 -0.459 -2.138
H 0.731 -0.990 1.331
H 0.858 0.634 0.659
H -1.689 -1.065 0.166
H -1.364 0.619 -0.252
H -1.344 -0.490 2.586
H -1.074 1.191 2.121
H -3.468 -0.226 1.728
H 3.191 2.032 -1.100

Product (Å), at 6.5 kcal/mol:
C 0.460 -1.329 -2.015
C 0.639 -1.536 -0.551
Br 2.340 -2.287 -0.108
C -0.186 -1.252 0.455
C -1.533 -0.609 0.329
C -1.526 0.785 0.948
O -2.802 1.400 0.906
O 1.673 1.605 -1.037
C 1.890 2.153 0.011
S 2.557 1.397 1.457
H 1.167 -0.579 -2.367
H 0.649 -2.257 -2.553
H -0.547 -0.990 -2.239
H 0.148 -1.467 1.463
H 2.684 0.178 0.906
H -2.270 -1.221 0.857
H -1.859 -0.532 -0.706
H -1.144 0.736 1.971
H -0.865 1.432 0.376
H -3.408 0.872 1.428
H 1.681 3.219 0.182

Changing bonds at start, saddle and product (Å; atoms numbered as listed): C2–O8 1.43, 2.16, 3.34; C4–H15 1.09, 1.20, 3.24; S10–H15 2.64, 1.86, 1.34